Easiest reactions found, calculated (electronic energies, gas phase; reactants and products apart; machine-learned potential)

product, barrier, reaction energy (kcal/mol)

CC(N)[SiH2]C(N)N
C[C@H](N)[Si@@H](N)CN	42.9 ± 0.5	-29.4 ± 0.5
C[C@H](N)[Si@H](N)CN	43.0 ± 0.5	-29.7 ± 0.5
C[C@H](N)[SiH-][C@@H](N)[NH3+]	58.3 ± 0.5	+35.6 ± 0.5
CC(N)[SiH2]C=N.N	59.2 ± 0.5	+13.6 ± 0.5
CC[SiH](N)C(N)N	67.5 ± 0.5	-31.1 ± 0.5
C=C[SiH2]C(N)N.N	70.9 ± 0.5	+14.0 ± 0.5
C[C@H](N)[Si@@H]1N[C@@H]1N.[H][H]	74.3 ± 0.5	+33.3 ± 0.5
C[C@H]1N[Si@H]1C(N)N.[H][H]	76.1 ± 0.5	+33.9 ± 0.5


C=CC1C=C1C.FC(F)=C=C=S
C=C[C@H]1[C@@H]2C(F)(F)C#CS[C@]12C	15.6 ± 0.9	-34.9 ± 0.8
CC1=C[C@H]1[C@H]1CSC#CC1(F)F	26.3 ± 0.9	-12.0 ± 0.8


C=C(Br)C(=N)N=N
C=C(Br)[C]N.N#N	19.6 ± 0.5	-17.1 ± 0.5
CC(Br)=C=N.N#N	21.0 ± 0.5	-43.4 ± 0.5
C=C(Br)C#N.N#N.[H][H]	34.9 ± 0.5	-30.7 ± 0.5
C=C(Br)C#N.N=N	54.0 ± 0.5	+10.9 ± 0.5
N=NC1=C(Br)CN1	56.0 ± 0.5	+21.2 ± 0.5


N[C@]1(CF)C[C@@H]1F
C=CC(=N)CF.F	39.6 ± 0.5	-4.3 ± 0.5
CC(F)C(=N)CF	50.5 ± 0.5	-17.6 ± 0.5
N/C(=C\F)CCF	62.8 ± 2.1	-13.9 ± 0.5
C/C(F)=C(/N)CF	63.5 ± 0.5	-16.0 ± 0.5
FCC1=CC1F.N	64.8 ± 0.5	+33.1 ± 0.5
C=C(N)CC(F)F	65.8 ± 0.5	-23.9 ± 0.5
C=C(N)C(F)CF	68.3 ± 0.6	-13.6 ± 0.5
[NH3+][C@]1([CH-]F)C[C@@H]1F	74.8 ± 0.5	+71.6 ± 0.5
F.NC1(CF)C=C1	78.8 ± 0.5	+32.7 ± 0.5


N#CC1=CCC1.N#COC1CO1
N#C[C@]1(C(=N)O[C@@H]2CO2)C=CC1	40.8 ± 0.9	-24.1 ± 0.9
N#CC1=CC[C@H]1/N=C/O[C@@H]1CO1	42.4 ± 0.9	-21.1 ± 0.8
C1=NC(O[C@H]2CO2)=N[C@H]2CCC=12	43.9 ± 0.8	+15.0 ± 0.9
N#C[C@]1(/N=C/O[C@@H]2CO2)C=CC1	47.6 ± 0.9	-17.9 ± 0.9


[N-]=[N+]=N/C=C\F
FC1C=N1.N#N	35.3 ± 2.0	-32.7 ± 0.4
FC1C=NN=N1	41.8 ± 0.4	-2.4 ± 0.4
F[C@H]1[C@H]2N=NN12	74.9 ± 0.5	+42.5 ± 0.5